Calculated reactions, lowest barriers found (gas phase, no zero-point energy; products apart)

C/C(=C\C#N)OC(N)(F)CBr
- C/C(=C\C#N)OC(=N)CBr.F: barrier 42.1 ± 0.8 kcal/mol, ΔE = +12.2 ± 0.8 kcal/mol
- C/C(=C\C#N)O/C(N)=C/Br.F: barrier 44.5 ± 0.8 kcal/mol, ΔE = +19.2 ± 0.8 kcal/mol
- C/C(O)=C\C#N.N=C(F)CBr: barrier 48.8 ± 0.8 kcal/mol, ΔE = +13.6 ± 0.8 kcal/mol
- C=C=CC#N.NC(O)(F)CBr: barrier 85.0 ± 0.8 kcal/mol, ΔE = +32.3 ± 0.8 kcal/mol
- C=C(CC#N)OC(N)(F)CBr: barrier 85.8 ± 0.8 kcal/mol, ΔE = +5.2 ± 0.8 kcal/mol

* * *

CC(O)(C=S)CP(Br)[SiH2]O
- C=C(C)C=S.O[SiH2]P(O)Br: barrier 51.1 ± 0.7 kcal/mol, ΔE = +6.9 ± 0.7 kcal/mol
- Br.CC(O)(C=S)/C=P/[SiH2]O: barrier 58.5 ± 0.7 kcal/mol, ΔE = +41.5 ± 0.7 kcal/mol
- C/C(C=S)=C/P(Br)[SiH2]O.O: barrier 64.0 ± 0.7 kcal/mol, ΔE = +11.1 ± 0.7 kcal/mol
- Br.CC(O)(C=S)C/P=[SiH]/O: barrier 71.1 ± 2.6 kcal/mol, ΔE = +41.6 ± 0.7 kcal/mol
- CC(=C=S)CP(Br)[SiH2]O.O: barrier 73.1 ± 0.8 kcal/mol, ΔE = +15.4 ± 0.7 kcal/mol
- C=S.CC(=O)CP(Br)[SiH2]O: barrier 73.4 ± 2.1 kcal/mol, ΔE = +15.9 ± 0.7 kcal/mol
- C=C(C=S)CP(Br)[SiH2]O.O: barrier 73.8 ± 0.7 kcal/mol, ΔE = +11.3 ± 0.7 kcal/mol
- C.O=C(C=S)CP(Br)[SiH2]O: barrier 87.2 ± 0.7 kcal/mol, ΔE = +12.9 ± 0.7 kcal/mol
- CC(=O)C=S.CP(Br)[SiH2]O: barrier 91.0 ± 0.7 kcal/mol, ΔE = +14.0 ± 0.7 kcal/mol

* * *

C/N=C(/F)SCl
- C=NC(F)=S.Cl: barrier 50.2 ± 2.0 kcal/mol, ΔE = +7.5 ± 0.4 kcal/mol
- [CH2-]/[NH+]=C(/F)SCl: barrier 74.9 ± 0.5 kcal/mol, ΔE = +27.1 ± 0.5 kcal/mol
- C/C(=N/F)SCl: barrier 110.0 ± 0.5 kcal/mol, ΔE = +36.6 ± 0.4 kcal/mol